Calculated barriers (gas phase, electronic energies; ±2 kJ/mol)

reactant: C=CB(C)C(=C)N
product: C=C1[NH2+]CC=[B-]1C
barrier: 155 kJ/mol